Calculated reaction energies (gas phase, no zero-point energy; products apart; ±0.7 kcal/mol)

Reactions of CSN(C)C1(CF)C=CC1

| product | reaction energy (kcal/mol) | kind |
|---|---|---|
| C=C/C=C(\CF)N(C)SC | -13.3 | ring opening |
| C=NSC.FCC1=CCC1 | +13.7 |  |
| C=CC/C(=C/F)N(C)SC | -8.1 |  |
| CN1SC[C@@H]2CC[C@@]21CF | -23.0 |  |